Lowest calculated barriers found (electronic energies, gas phase; products apart; closed-shell steps only)

**CCC(N)ONSC**

| product | barrier (kcal/mol) | reaction energy (kcal/mol) |
|---|---|---|
| C=S.CCC(N)ON | 55.9 ± 0.6 | 18.5 ± 0.6 |
| CCC=N.CSNO | 56.5 ± 0.6 | 18.4 ± 0.6 |
| CCCN.CSN=O | 63.9 ± 2.1 | 16.1 ± 0.6 |